Calculated reactions and barriers (gas phase, no zero-point energy; relative to separate molecules; products in contact; closed-shell steps only; ±3 kJ/mol)

reactant: C1ONC1[OH:2].NCNC#[C:1]O
product: C1ONC1[O-:2].NC[NH+]=C=[CH:1]O
bonds: broken O2–H3; formed C1–H3
barrier: 110 kJ/mol
reaction energy: 90 kJ/mol

* * *

reactant: N1=C([C:3]#[N:2])OO1.N[C@@H]1O[C@@]1(S)[OH:1]
product: N[C@@H]1O[C@@]1(S)[O:1][C:3](C1=NOO1)=[NH:2]
bonds: broken O1–H4; formed O1–C3, H4–N2
barrier: 222 kJ/mol
reaction energy: -53 kJ/mol